Calculated reactions, lowest barriers found (gas phase, electronic energies; products apart; from a machine-learned potential)

From C[C@@H]1NCCS[C@]1(F)S
→ CC(NCCS)C(F)=S: barrier 194 ± 3 kJ/mol   energy change +52 ± 3 kJ/mol
→ CC1NCCSC1=S.F: barrier 199 ± 3 kJ/mol   energy change +25 ± 3 kJ/mol
→ CCNCCSC(F)=S: barrier 315 ± 3 kJ/mol   energy change +48 ± 3 kJ/mol

From CC1=CNCC1O
→ Cc1cc[nH]c1.O: barrier 214 ± 2 kJ/mol   energy change -44 ± 2 kJ/mol
→ C[C@@H]1C=[NH+]C[C@H]1[O-]: barrier 235 ± 2 kJ/mol   energy change +188 ± 2 kJ/mol
→ CN/C=C(/C)C=O: barrier 236 ± 2 kJ/mol   energy change -6 ± 2 kJ/mol
→ CC1=CCN=C1.O: barrier 259 ± 2 kJ/mol   energy change +12 ± 2 kJ/mol
→ [CH2-]/[NH+]=C/C(C)=C/O: barrier 291 ± 9 kJ/mol   energy change +177 ± 2 kJ/mol
→ C[C@@]12CNC[C@@H]1O2: barrier 306 ± 2 kJ/mol   energy change +47 ± 2 kJ/mol
→ C/C(O)=C(/C)C=N: barrier 335 ± 2 kJ/mol   energy change +6 ± 2 kJ/mol